Addition, calculated barrier and reaction energy (gas phase, no zero-point energy; relative to separate molecules; closed-shell steps only; machine-learned potential, ±0.8 kcal/mol)

barrier, reaction energy in kcal/mol
C=C1CC1(O)F.SC1=CCC=N1 | C[C@]1([C@H]2CC=NC2=S)C[C@]1(O)F | 21.4 | -48.1
CCO.COC(=O)CN=C=S | CCOS/C=N/CC(=O)OC | 74.0 | 13.7
FC(F)CN=C=S.Oc1ccccc1 | O=C1C=CC=CC1S/C=N\CC(F)F | 54.0 | 16.5
Br.C=CCCN=C=S | C=CCC/N=C(/S)Br | 20.3 | 0.0
N.S=C=NCC1CCC1 | N/C(S)=N\CC1CCC1 | 38.9 | -2.1
C1=CNC=NC1.C=NC(C)S | C[C@H](S)NC[C@H]1C=NC=NC1 | 31.5 | -15.9
CSCN=C=S.c1c[nH]cn1 | CSC/N=C(/[S-])n1cc[nH+]c1 | 14.8 | 13.6
CN=C=S.c1c[nH]cn1 | CNC(=S)n1ccnc1 | 47.0 | -13.7
CC(=O)CN=C=S.P | CC(CN=C=S)OP | 61.8 | -17.2
CC(=S)OCO.CC/C=C(/C)Br | C/C(Br)=C/[C@H](C)[C@@](C)(S)OCO | 67.5 | -5.2